Calculated reactions, lowest barriers found (electronic energies, gas phase; products apart; ±0.6 kcal/mol)

reaction, reaction energy, barrier (kcal/mol)
C[C@@H](N)[C@](C)(N)N(C)O>>CC(=N)C(C)N.CNO,17.6,53.0